Calculated reactions, lowest barriers found (electronic energies, gas phase; reactants and products apart; ±2 kJ/mol)

reaction, barrier, reaction energy (kJ/mol)
Brc1ccco1.C=C1C2=NC12Br -> Br[C@]12C=C[C@H](C[C@]13C1=N[C@@]13Br)O2 | 65 | -100
C/C=C(\C)C(F)[SiH3] -> C/C=C(\C)C[SiH2]F | 148 | -242
C/C=C(\C)C(F)[SiH3] -> C/C=C(\C)C=[SiH2].F | 275 | +101
C/C=C(\C)C(F)[SiH3] -> C[C@H]1[C@H](C)[SiH2][C@H]1F | 307 | -15
C#C[C@](N)(O)C[C@@H](N)O -> C#CC(N)(O)CC=O.N | 180 | +51
C#C[C@](N)(O)C[C@@H](N)O -> C#C.NC(=O)CC(N)O | 207 | -14
C#C[C@](N)(O)C[C@@H](N)O -> C#CC(=N)CC(N)O.O | 234 | +36
C#C[C@](N)(O)C[C@@H](N)O -> C#CC(N)(O)CC=N.O | 245 | +73
C#C[C@](N)(O)C[C@@H](N)O -> C=C1O[C@H](N)C[C@@]1(N)O | 250 | -121
CCC(Cl)(CC)OP -> C/C=C(\CC)OP.Cl | 162 | +86
CCC(Cl)(CC)OP -> CCC(CC)=[O+][PH-].Cl | 163 | +194
CCC(Cl)(CC)OP -> CCC(=O)CC.PCl | 164 | +14
CCC(Cl)(CC)OP -> C/C=C(\Cl)CC.OP | 268 | +71
CCC(Cl)(CC)OP -> CCC(C)(CCl)OP | 283 | +12
CCC(Cl)(CC)OP -> CCC1(Cl)CCPO1.[H][H] | 364 | +42